Calculated barriers (gas phase, electronic energies; closed-shell steps only)

From CP1C(C[SiH3])N1N
1. C=CP(C)N(N)[SiH3]; activation energy 34.6 ± 0.5 kcal/mol
2. C/P(=C/C[SiH3])=N/N; activation energy 39.6 ± 2.1 kcal/mol  (ring opening)
3. CPC(C[SiH3])N=N; activation energy 39.8 ± 0.5 kcal/mol
4. CP/C(C[SiH3])=N/N; activation energy 41.4 ± 2.1 kcal/mol
5. C/P=[N+](\N)[CH-]C[SiH3]; activation energy 45.0 ± 2.1 kcal/mol  (ring opening)
6. C=PC(C[SiH3])NN; activation energy 51.1 ± 0.5 kcal/mol
7. CP1[C-](C[SiH3])N1[NH3+]; activation energy 60.2 ± 0.5 kcal/mol  ([1,3] hydrogen shift)
From CCC(F)C(=O)CN
1. C/C=C/C(=O)CN.F; activation energy 64.4 ± 0.6 kcal/mol  (loss of hydrogen fluoride)
2. CCC(F)/C(O)=C\N; activation energy 69.2 ± 0.6 kcal/mol  ([1,3] hydrogen shift)
3. CC/C(F)=C(\O)CN; activation energy 72.6 ± 0.6 kcal/mol  ([1,3] hydrogen shift)
From CC[C@H](C)[C@H](NN)ON
1. CCC(C)/C=N\N.NO; activation energy 56.6 ± 0.7 kcal/mol
2. CCC(C)/C=N/N.NO; activation energy 60.2 ± 0.7 kcal/mol